Calculated reactions, lowest barriers found (electronic energies, gas phase; products apart; from a machine-learned potential, ±0.6 kcal/mol)

Start: OC(=S)C1=COCC1
- O=C(S)C1=COCC1: activation energy 29.4 kcal/mol   reaction energy 0.4 kcal/mol
- O=CC1(C(O)=S)CC1: activation energy 52.6 kcal/mol   reaction energy 9.2 kcal/mol
- C1=COCC1.O=C=S: activation energy 60.9 kcal/mol   reaction energy -0.2 kcal/mol
- C/C=C(\C=O)C(O)=S: activation energy 61.2 kcal/mol   reaction energy 4.7 kcal/mol